Calculated barriers (gas phase, electronic energies; closed-shell steps only)

From COC[C@@H]1C[C@H]1c1ccncc1
1. C=C(CCOC)c1ccncc1; Ea = 73.8 ± 2.2 kcal/mol
2. CO/C=C\C/C=C1\C=CN=CC1; Ea = 73.9 ± 0.8 kcal/mol
3. COC/C=C/C=C1/C=CN=CC1; Ea = 97.1 ± 2.2 kcal/mol

From CCO[C@@]1(C)O[C@H]1P
1. CCOC(C)(P)C=O; Ea = 41.8 ± 0.6 kcal/mol
2. CCOC(C)(O)C=P; Ea = 50.5 ± 0.6 kcal/mol
3. C=C(OCC)C(O)P; Ea = 52.5 ± 0.6 kcal/mol

From CCC(N)C(N)=O
1. CCC(N)C(=N)O; Ea = 48.1 ± 0.5 kcal/mol
2. CC[C@@H]1N[C@]1(N)O; Ea = 62.2 ± 0.5 kcal/mol
3. CCC1NC1=O.N; Ea = 71.3 ± 0.5 kcal/mol
4. C=C.N/C=C(/N)O; Ea = 72.0 ± 0.5 kcal/mol
5. CC/C(N)=C(/N)O; Ea = 73.4 ± 0.5 kcal/mol
6. CCCN.N=C=O; Ea = 102.5 ± 0.5 kcal/mol
7. CC.N=CC(N)=O; Ea = 106.6 ± 0.5 kcal/mol